[R]C=NC with formic acid (addition): calculated barriers for 9 substituents R (gas phase, electronic energies; relative to separate molecules; lowest routes found; ±3 kJ/mol)

R = chloromethyl: C/N=C/CCl.O=CO → C=NC(CCl)C(O)O

| R | barrier (kJ/mol) | reaction energy (kJ/mol) |
|---|---|---|
| acetyl | 176 | 2 |
| H | 183 | -16 |
| chloromethyl | 185 | -5 |
| dihydroxyboryl | 189 | 2 |
| 2-furyl | 190 | 16 |
| cyclobutyl | 195 | -3 |
| cyanomethyl | 196 | -7 |
| mercapto | 210 | 6 |
| trifluoromethoxy | 212 | 12 |